Computed reactions and their energies (electronic energies, gas phase; relative to the pair in contact; products in contact; closed-shell steps only; ±3 kJ/mol)

{
 "reactant": "C#CC1=CC(=O)C=CC1=O.[Br-]",
 "reactions_kj_mol": [
  {
   "product": "O=C1C=CC([O-])=CC1=C=CBr",
   "reaction_energy": 42,
   "type": "addition"
  },
  {
   "product": "C#C/C(C=C=O)=C([O-])/C=C\\Br",
   "reaction_energy": 217
  },
  {
   "product": "C#C/C(Br)=C/C([O-])=C\\C=C=O",
   "reaction_energy": 247
  },
  {
   "product": "C#CC(=C=O)/C=C([O-])\\C=C/Br",
   "reaction_energy": 244
  }
 ]
}

---

{
 "reactant": "O=C1C=CC(=O)C=C1.[Br-]",
 "reactions_kj_mol": [
  {
   "product": "O=C1C=[C-]C(O)=CC1Br",
   "reaction_energy": 228,
   "type": "addition"
  },
  {
   "product": "O=C=C/C=C([O-])\\C=C/Br",
   "reaction_energy": 259
  },
  {
   "product": "C#CC(=O)/C=C\\C=O.[Br-]",
   "reaction_energy": 200
  },
  {
   "product": "[O-]C1=C2[C@H](Br)[C@]2(O)C=C1",
   "reaction_energy": 294
  }
 ]
}

---

{
 "reactant": "C=CC1=CC(=O)C=CC1=O.[Br-]",
 "reactions_kj_mol": [
  {
   "product": "C=C/C(Br)=C/C([O-])=C\\C=C=O",
   "reaction_energy": 252
  },
  {
   "product": "C=CC(=C=O)/C=C([O-])\\C=C/Br",
   "reaction_energy": 251
  }
 ]
}

---

{
 "reactant": "NC1=CC(=O)C=CC1=O.[Br-]",
 "reactions_kj_mol": [
  {
   "product": "NC(=C/Br)/C([O-])=C\\C=C=O",
   "reaction_energy": 320
  }
 ]
}